Computed reactions, easiest found (gas phase, electronic energies; products in contact)

**CC([O-])(O)CC#N**
* CC(=O)O.[CH2-]C#N, Ea = 60 ± 2 kJ/mol; ΔE 5 ± 2 kJ/mol  (dissociation)
* C/C([O-])=C/C#N.O, Ea = 83 ± 2 kJ/mol; ΔE -55 ± 2 kJ/mol  (loss of water)
* CC(O)(O)[CH-]C#N, Ea = 139 ± 2 kJ/mol; ΔE 45 ± 2 kJ/mol  ([1,3] hydrogen shift)
* [CH2-]C(O)(O)CC#N, Ea = 204 ± 2 kJ/mol; ΔE 139 ± 2 kJ/mol  ([1,3] hydrogen shift)


**COc1ccc(CC(C)([O-])O)cc1**
* [CH2-]C(O)(O)Cc1ccc(OC)cc1, Ea = 201 ± 2 kJ/mol; ΔE 135 ± 2 kJ/mol  ([1,3] hydrogen shift)
* C=C(C)O.COc1ccc([O-])cc1, Ea = 259 ± 2 kJ/mol; ΔE -16 ± 2 kJ/mol


**CC([O-])(O)CC=O**
* C=CO.CC(=O)[O-], Ea = 36 ± 1 kJ/mol; ΔE -99 ± 1 kJ/mol
* C=C[O-].CC(=O)O, Ea = 37 ± 1 kJ/mol; ΔE -3 ± 1 kJ/mol  (dissociation)
* CC(O)(O)C[C-]=O, Ea = 115 ± 1 kJ/mol; ΔE 96 ± 1 kJ/mol  ([1,4] hydrogen shift)
* CC(O)(O)/C=C\[O-], Ea = 130 ± 1 kJ/mol; ΔE -31 ± 1 kJ/mol  ([1,3] hydrogen shift)
* CC(O)(O)/C=C/[O-], Ea = 130 ± 1 kJ/mol; ΔE 8 ± 1 kJ/mol  ([1,3] hydrogen shift)
* CC([O-])CC(=O)O, Ea = 144 ± 1 kJ/mol; ΔE -4 ± 1 kJ/mol  ([1,3] shift of a group)
* [CH2-]C(O)(O)CC=O, Ea = 200 ± 1 kJ/mol; ΔE 133 ± 1 kJ/mol  ([1,3] hydrogen shift)


**CC([O-])(O)COc1ccccc1**
* CC(=O)COc1ccccc1.[OH-], Ea = 98 ± 2 kJ/mol; ΔE 60 ± 2 kJ/mol  (dissociation)
* CC1(O)CO1.[O-]c1ccccc1, Ea = 105 ± 2 kJ/mol; ΔE -4 ± 2 kJ/mol
* C.O=C([O-])COc1ccccc1, Ea = 185 ± 2 kJ/mol; ΔE -92 ± 2 kJ/mol  (loss of methane)
* CC(O)(O)[CH-]Oc1ccccc1, Ea = 193 ± 2 kJ/mol; ΔE 117 ± 2 kJ/mol  ([1,3] hydrogen shift)
* [CH2-]C(O)(O)COc1ccccc1, Ea = 210 ± 2 kJ/mol; ΔE 146 ± 2 kJ/mol  ([1,3] hydrogen shift)